[1,5] hydrogen shift, calculated barrier (electronic energies, gas phase; closed-shell steps only; machine-learned potential)

barrier in kJ/mol
COC(=O)/C(Br)=C1\NC1O → CO/C(O)=C(\Br)C1=NC1O: 82 ± 3
C=N/C(C)=C(/C)C(O)Br → C/N=C(C)\C(C)=C(\O)Br: 179 ± 3
CC(N)C(=C=CS)CCl → CC([NH3+])C(=C=[C-]S)CCl: 193 ± 3
O=[N+]([O-])/C=C\C(O)O → [O-]/[N+](O)=C/C=C(O)O: 194 ± 2
C=CC(=O)N(C)C=C → C=C[N+](=C)/C([O-])=C\C: 245 ± 2
CC1=C(N)N=C=C1 → C=C1C=CN=C1N: 284 ± 9
Nc1ccc(/C=C/C(O)Cl)cc1 → NC1=CC/C(=C\C=C(/O)Cl)C=C1: 366 ± 4